Easiest reactions found, calculated (electronic energies, gas phase; reactants and products apart; ±0.4 kcal/mol)

reaction, barrier, reaction energy (kcal/mol)
CO.O=C=CS >> CO/C(O)=C/S  29.2  -18.9
CO.O=C=CS >> COC(=O)CS  34.0  -40.2
CO.O=C=CS >> CO.O=C1CS1  41.5  -1.3
CO.O=C=CS >> CO.OC1=CS1  50.5  39.6
CO.O=C=CS >> CO.OC#CS  56.7  31.1